Isomers by computed energy, kcal/mol (electronic energies, gas phase; best shapes found; ±0.5 kcal/mol)

C1=CCCC[O+]=C1 < C=CC/C=C\C=[OH+] < C1=C[C@H]2C[C@H](C2)[OH+]1
0, 17, 31